Computed reactions, easiest found (gas phase, electronic energies; reactants and products apart; closed-shell steps only; machine-learned potential)

CN1CS/C1=N\O
* C=[N+](C)/C([S-])=N/O, barrier 29 ± 1 kcal/mol, reaction energy 6 ± 1 kcal/mol
* C=S.CN=C=NO, barrier 53 ± 1 kcal/mol, reaction energy 37 ± 1 kcal/mol

* * *

C/N=C1\N(C)CC1(C)CO
* C=C(C)CO.CN=C=NC, barrier 68 ± 1 kcal/mol, reaction energy 21 ± 1 kcal/mol
* C/N=C1/C(C)CN1C.C=O, barrier 95 ± 1 kcal/mol, reaction energy 24 ± 1 kcal/mol

* * *

CC(Cl)C(C)(C)NC[SiH3]
* C=C(C)C(C)Cl.NC[SiH3], barrier 73 ± 1 kcal/mol, reaction energy 19 ± 1 kcal/mol
* C=C(C)NC[SiH3].CCCl, barrier 87 ± 1 kcal/mol, reaction energy 19 ± 1 kcal/mol
* CN[C@](C)(C[SiH3])[C@@H](C)Cl, barrier 87 ± 1 kcal/mol, reaction energy 0 ± 1 kcal/mol
* CC(C)=NC[SiH3].CCCl, barrier 98 ± 1 kcal/mol, reaction energy 16 ± 1 kcal/mol

* * *

CC(O)(Cl)C=O
* CC(=O)C=O.Cl, barrier 34 ± 1 kcal/mol, reaction energy 12 ± 1 kcal/mol
* C=C(O)C=O.Cl, barrier 42 ± 1 kcal/mol, reaction energy 15 ± 1 kcal/mol
* CC(O)C(=O)Cl, barrier 56 ± 1 kcal/mol, reaction energy -5 ± 1 kcal/mol
* O=CC(O)CCl, barrier 73 ± 1 kcal/mol, reaction energy 6 ± 1 kcal/mol
* C.O=CC(=O)Cl, barrier 94 ± 1 kcal/mol, reaction energy 15 ± 1 kcal/mol

* * *

CC(C)(O[C@H]1CO1)[C@@H](N)F
* CC(C)(C=N)OC1CO1.F, barrier 46 ± 1 kcal/mol, reaction energy 17 ± 1 kcal/mol
* CC(C)(OCC=O)C(N)F, barrier 57 ± 1 kcal/mol, reaction energy -13 ± 1 kcal/mol
* CC(=O)OC(C)(C)C(N)F, barrier 65 ± 2 kcal/mol, reaction energy -43 ± 1 kcal/mol

* * *

CC1(N=O)C=C1.NC1CCN1O
* C[C@]1(N=O)C[C@@H]1ON1CC[C@@H]1N, barrier 45 ± 1 kcal/mol, reaction energy -39 ± 1 kcal/mol